Calculated start, saddle point and product (gas phase, electronic energies; from a machine-learned potential, ±0.7 kcal/mol)

N[C@@H]1CC(O)(O)[C@@H](F)CO1 → N[C@@H]1CC(=O)[C@@H](F)CO1.O (loss of water)

Reactant (Å):
N -0.3 -2.1 1.3
C -0.3 -0.7 1.2
C -1.1 -0.2 -0.0
C -0.4 1.0 -0.7
O -0.6 2.0 0.3
O -1.1 1.3 -1.9
C 1.0 0.7 -1.0
F 1.7 1.9 -0.9
C 1.6 -0.4 -0.1
O 1.1 -0.3 1.2
H -1.3 -2.5 1.2
H -0.0 -2.4 2.2
H -0.7 -0.2 2.1
H -2.1 -0.0 0.2
H -1.0 -1.0 -0.8
H 0.1 2.7 0.1
H -1.9 1.7 -1.6
H 1.1 0.4 -2.1
H 2.7 -0.2 -0.0
H 1.4 -1.3 -0.5

Transition state (Å), 45 kcal/mol above it:
N -0.2 -2.1 1.4
C -0.3 -0.7 1.2
C -1.1 -0.4 -0.1
C -0.5 0.8 -0.9
O -0.7 2.1 0.2
O -1.3 1.4 -1.8
C 1.0 0.6 -1.1
F 1.6 1.9 -1.0
C 1.6 -0.3 -0.1
O 1.0 -0.2 1.1
H -1.1 -2.5 1.2
H 0.0 -2.3 2.3
H -0.8 -0.1 2.0
H -2.1 -0.2 0.1
H -1.0 -1.2 -0.8
H 0.2 2.5 0.2
H -1.2 2.3 -0.8
H 1.1 0.3 -2.2
H 2.7 -0.1 -0.0
H 1.5 -1.4 -0.5

Product (Å), at +7 kcal/mol:
N -0.2 -2.0 1.3
C -0.4 -0.6 0.9
C -1.1 -0.6 -0.4
C -0.5 0.6 -1.3
O -0.7 2.5 1.4
O -1.2 1.5 -1.6
C 1.0 0.4 -1.5
F 1.5 1.7 -1.7
C 1.6 -0.3 -0.3
O 0.9 0.0 0.9
H -1.0 -2.5 1.1
H 0.1 -2.1 2.3
H -1.0 -0.0 1.6
H -2.2 -0.4 -0.3
H -0.9 -1.5 -1.0
H 0.1 2.1 1.3
H -0.9 2.9 0.5
H 1.1 -0.1 -2.4
H 2.6 0.1 -0.2
H 1.6 -1.4 -0.5

Bond lengths, start to saddle to product (Å; atoms in order): C4-O5 1.39, 1.64, 3.31; O6-H17 0.96, 1.35, 2.55; O5-H17 2.36, 1.15, 0.96